Calculated relative energies of isomers, kJ/mol (gas phase, no zero-point energy; best shapes found)

| isomer | energy |
|---|---|
| C[BH2-][S+]=C=NCc1ccc(F)cc1 | 0 |
| C[BH2-]SC#[N+]/C=C1/C=CC(F)=CC1 | 104 ± 4 |
| C[BH2-]S[C]/[NH+]=C\c1ccc(F)cc1 | 178 ± 4 |
| C[BH2-][S+]1C2=NCC3=CC1C(F)=CC32 | 312 ± 4 |
| C[BH2-][S+]=C=NCC1=CCC(F)=C=C1 | 317 ± 4 |

---

| isomer | energy |
|---|---|
| CC12C=NN[BH-](CC1)[NH2+]2 | 0 |
| C=C1CC[BH-](/C=N/N)[NH2+]1 | 117 ± 3 |
| CC12CC[BH-]([NH2+]1)C2N=N | 148 ± 3 |
| CC[BH-]1[NH+]=C(C)C1N=N | 182 ± 3 |
| C[C@]1(N)CC[BH2-][C@H]1[N+]#N | 196 ± 3 |

---

| isomer | energy |
|---|---|
| NC1=NCC=NN=C1 | 0 |
| N=CC1N=CC=NN1 | 19 ± 2 |
| N/C=C1/N=[N+]=CC[N-]1 | 101 ± 2 |
| [C-]#[N+]/N=C\C/N=C/N | 108 ± 2 |
| N[C@H]1[C@@H]2N=NC=CN12 | 133 ± 2 |
| NC1C2=NN=CCN21 | 158 ± 2 |

---

| isomer | energy |
|---|---|
| BO/C=N/C[SiH3] | 0 |
| BO[C]NC[SiH3] | 109 ± 2 |
| [BH3-][O+]=C=NC[SiH3] | 139 ± 2 |
| [BH3-]/[O+]=C(\[SiH3])N=C | 169 ± 2 |
| [BH3-][O+]([SiH3])C1=NC1 | 223 ± 2 |

---

| isomer | energy |
|---|---|
| C[C@H](C#N)[C@]1(Cl)C=CC(O)=N1 | 0 |
| C=C[C@](Cl)(N=C=O)[C@H](C)C#N | 25 ± 3 |
| CC(C#N)/C(Cl)=C/COC#N | 127 ± 3 |
| CC(C#N)/C(Cl)=C\COC#N | 137 ± 3 |
| CC=C=NC/C=C(\Cl)N=C=O | 146 ± 3 |
| CC=C=NC/C=C(/Cl)N=C=O | 146 ± 3 |

---

| isomer | energy |
|---|---|
| FC[C@@H]1CCC[C@@H]1F | 0 |
| C=C[C@H](F)[C@@H](C)CF | 69 ± 2 |
| CC(/C=C/CF)CF | 77 ± 2 |